Loss of methane, calculated reaction energy (gas phase, no zero-point energy; products apart; closed-shell steps only; ±0.6 kcal/mol)

(reaction energy; kcal/mol)
- CC1=C(C)C(C)(O)CC1 → C.CC1=CCC(O)=C1C: 18
- C#CC(C(C)=N)C(C)C → C.C#CC(C#N)C(C)C: 7
- CC(N)OC1CC1 → C.N=COC1CC1: 11
- C[C@@](N)(Br)[C@](C)(C=C=N)NN → C.CC(N)(Br)/C(C=C=N)=N/N: 5
- C=C1N[C@@](C)(OC)C(=C)[C@@H]1C → C.C=C1N=C(OC)C(=C)C1C: 4
- CCCC(C)CSS → C.CCCC1CS1=S: 30
- CCC(C)(C=C(C)C)SF → C.C=C(C)/C=C(/CC)SF: 19
- CC(CCl)NCC=O → C.O=CC/N=C\CCl: 21
- C=C(O)/C(C(C)=N)=C(/Cl)CC → C.C=C(O)/C(C#N)=C(/Cl)CC: 3
- CN[C@@H](N)C[C@H](C)S → C.CNC(N)CC=S: 22